Partners for O=C(Cl)CC(F)F: lowest computed barriers found (gas phase, no zero-point energy; reactants and products apart; ±0.7 kcal/mol)

- dimethylborane → CB(C)OC(Cl)CC(F)F (barrier 9.4 kcal/mol, reaction energy -49.5 kcal/mol)
- acetic acid → CC(=O)OC(O)(Cl)CC(F)F (barrier 13.2 kcal/mol, reaction energy -4.0 kcal/mol)
- hydroxylamine → Cl.NOC(=O)CC(F)F (barrier 18.2 kcal/mol, reaction energy -12.5 kcal/mol)
- formic acid → O=COC(O)(Cl)CC(F)F (barrier 20.6 kcal/mol, reaction energy 0.8 kcal/mol)
- nitric acid → Cl.O=C=CC(F)F.O=[N+]([O-])O (barrier 39.1 kcal/mol, reaction energy 27.7 kcal/mol)
- silane → O=CCC(F)F.[SiH3]Cl (barrier 40.3 kcal/mol, reaction energy -25.4 kcal/mol)